[4+2] cycloaddition: 6 computed examples (gas phase, no zero-point energy; relative to separate molecules; from a machine-learned potential, ±0.04 eV)

barrier, reaction energy in eV
- C1=CCC=C1.COC(=O)/C=C/CN → COC(=O)[C@@H]1[C@@H](CN)[C@H]2C=C[C@@H]1C2: 0.63, -1.19
- C=CC(=O)OC.Nc1ccccc1 → COC1=CC[C@@H]2C=C(N)C=C[C@@H]2O1: 2.20, 1.03
- C=CC(=O)OC.C=P → COC1=CCCPO1: 0.78, -1.18
- COC(=O)/C=C/C1CO1.c1ccncc1 → COC1=C[C@@H]([C@H]2CO2)[C@H]2C=CC=N[C@H]2O1: 2.04, 1.00
- COC(=O)/C=C\SC.Oc1ccccc1 → COC(=O)[C@@H]1[C@H](SC)[C@H]2C=C[C@@H]1C(O)=C2: 1.71, 0.30
- NC#CC#CF.O=CC1CC1=O → NC1=C=C=C(F)O[C@@]12C[C@@H]2C=O: 1.14, -0.79